Partners for O=CCCBr: lowest computed barriers found (gas phase, electronic energies; relative to the pair in contact; products in contact; from a machine-learned potential, ±0.6 kcal/mol)

- cyanide → N#CC([O-])CCBr (barrier 3.9 kcal/mol, reaction energy -3.9 kcal/mol)
- methanethiolate → CSCCC=O.[Br-] (barrier 5.3 kcal/mol, reaction energy -35.1 kcal/mol)
- cyanomethanide → C=CC=O.CC#N.[Br-] (barrier 5.6 kcal/mol, reaction energy -34.6 kcal/mol)
- chloride → O=CCCCl.[Br-] (barrier 13.7 kcal/mol, reaction energy -5.9 kcal/mol)
- methoxymethyl cation → C1=[O+]CC1.COCBr (barrier 19.5 kcal/mol, reaction energy +13.1 kcal/mol)